Computed reactant, transition state and product (electronic energies, gas phase; ±0.5 kcal/mol)

F[C@H]1C[C@H]1CS → C=C(F)CCS

13
reactant, positions in Å
F 1.1 -1.9 0.4
C 0.6 -1.2 -0.7
C -0.8 -0.8 -0.6
C 0.3 0.2 -0.5
C 0.5 0.9 0.8
S -0.6 2.3 1.0
H 1.0 -1.6 -1.6
H -1.4 -0.9 -1.5
H -1.4 -1.0 0.3
H 0.4 0.8 -1.4
H 1.5 1.3 0.8
H 0.4 0.2 1.6
H -1.7 1.6 0.9

13
transition state, 69 kcal/mol above the reactant
F 0.0 -1.7 0.5
C -0.2 -0.8 -0.5
C -1.4 -1.0 -1.3
C 0.5 0.4 -0.4
C 1.1 0.8 1.0
S -0.1 1.9 1.8
H 0.7 -0.9 -1.3
H -1.6 -2.1 -1.5
H -1.8 -0.2 -1.9
H 0.5 1.1 -1.2
H 2.0 1.5 0.8
H 1.3 0.0 1.6
H -1.1 1.0 1.9

13
product, -12 kcal/mol relative to the reactant
F 0.0 -1.9 0.3
C -0.3 -0.9 -0.5
C -1.6 -0.9 -1.0
C 0.7 0.2 -0.6
C 1.1 0.7 0.8
S -0.2 1.7 1.6
H 1.6 -0.3 -1.0
H -2.2 -1.7 -0.9
H -1.9 -0.0 -1.6
H 0.4 0.9 -1.2
H 1.9 1.4 0.7
H 1.4 -0.0 1.5
H -1.1 0.7 1.6

Changing bonds at start, saddle and product (Å; atoms numbered as listed): C2-H7 1.08, 1.18, 2.10; C3-C4 1.52, 2.59, 2.54; C4-H7 2.24, 1.64, 1.09